Lowest calculated barriers found (gas phase, electronic energies; relative to separate molecules; closed-shell steps only; from a machine-learned potential, ±0.7 kcal/mol)

reaction, reaction energy, barrier (kcal/mol)
CN(C)/C=C\Cl.CN(C)C>>CN(C)CC(CCl)N(C)C  -21.2  78.6